Isomers, calculated energies in kcal/mol (gas phase, electronic energies; best shapes found; from a machine-learned potential, ±0.6 kcal/mol)

| isomer | energy |
|---|---|
| CCC1=C[C@@H](O)C[C@@H]1F | 0.0 |
| CC/C(=C/C=O)C(C)F | 5.2 |
| CCC(/C=C\O)=C(\C)F | 10.6 |
| CCC(/C=C\O)=C(/C)F | 10.7 |
| C/C=C(\C=C\O)C(C)F | 12.7 |
| CC[C@@]1(/C=C\O)C[C@H]1F | 27.2 |
| CCC(/C=C\OC)=C\F | 27.2 |